Isomers by computed energy, kcal/mol (electronic energies, gas phase; best shapes found; from a machine-learned potential, ±0.5 kcal/mol)

C/N=C(C)/C=C/CO < C/N=C(C)\C=C/CO < CC1=CC(CO)N1C
0, 3, 14

O=CCCC(=S)Br < O=C[C@@H]1C[C@@H](Br)S1 < O/C=C\CC(=S)Br < O=C[C@@H]1C[C@@]1(S)Br < O[C@@H]1S[C@]2(Br)C[C@H]12
0, 2, 6, 12, 20